Computed reactant, transition state and product (gas phase, electronic energies; machine-learned potential, ±0.8 kcal/mol)

CS[Si@@](N)(O)[C@]1(C)SC=C1N → C=S.C[C@@]1([Si@H](N)O)SC=C1N

Reactant (Å):
C -2.331 0.235 -1.825
S -1.583 1.667 -0.978
Si -0.745 0.758 0.730
N -0.570 1.828 2.049
O -1.788 -0.444 1.153
C 0.970 0.038 0.435
C 1.484 -0.842 1.564
S 2.093 1.469 0.021
C 2.022 0.472 -1.448
C 1.220 -0.484 -0.950
N 0.622 -1.619 -1.493
H -1.566 -0.474 -2.125
H -3.055 -0.248 -1.176
H -2.833 0.633 -2.702
H -1.399 2.262 2.425
H 0.185 2.496 2.024
H -1.658 -0.810 2.028
H 0.886 -1.755 1.631
H 1.420 -0.332 2.523
H 2.522 -1.122 1.383
H 2.468 0.671 -2.407
H 1.103 -1.984 -2.298
H 0.466 -2.348 -0.812

Transition state (Å), 77.4 kcal/mol above it:
C -1.775 0.860 -1.565
S -0.663 2.170 -1.580
Si -0.880 0.462 0.751
N -1.064 1.946 1.510
O -1.693 -0.631 1.677
C 0.853 -0.187 0.422
C 1.207 -1.250 1.465
S 2.162 1.133 0.341
C 2.230 0.289 -1.217
C 1.233 -0.573 -0.981
N 0.550 -1.518 -1.753
H -1.536 -0.002 -2.184
H -1.820 0.091 -0.485
H -2.841 1.083 -1.523
H -1.902 2.112 2.042
H -0.739 2.773 1.032
H -1.560 -0.614 2.625
H 0.543 -2.111 1.384
H 1.123 -0.857 2.480
H 2.238 -1.565 1.309
H 2.838 0.525 -2.075
H 0.988 -1.670 -2.649
H 0.440 -2.403 -1.277

Product (Å), at 47.8 kcal/mol:
C -0.797 2.753 -2.661
S 0.528 3.258 -3.425
Si -1.161 -0.077 0.985
N -1.148 0.962 2.345
O -2.025 -1.408 1.411
C 0.621 -0.467 0.559
C 1.428 -1.221 1.597
S 1.322 1.194 0.067
C 1.253 0.236 -1.430
C 0.784 -0.895 -0.871
N 0.372 -2.116 -1.382
H -0.795 1.863 -2.039
H -1.808 0.410 -0.246
H -1.735 3.293 -2.739
H -2.007 1.116 2.848
H -0.607 1.812 2.309
H -1.876 -1.741 2.296
H 1.036 -2.235 1.712
H 1.370 -0.731 2.568
H 2.475 -1.284 1.299
H 1.476 0.571 -2.430
H 0.749 -2.337 -2.289
H 0.480 -2.887 -0.741

Bond lengths, start to saddle to product (Å; atoms in order): C1-H13 1.09, 1.33, 3.51; S2-Si3 2.11, 2.90, 5.78; Si3-H13 3.16, 1.60, 1.47